Partners for O=C(O)CS(=O)(=O)Cl: lowest calculated barriers found (gas phase, electronic energies; reactants and products apart; closed-shell steps only; ±3 kJ/mol)

- furan → O=C(CS(=O)(=O)Cl)OC1C=CCO1 (barrier 111 kJ/mol, reaction energy -6 kJ/mol)
- methanol → COS(=O)(=O)CC(=O)O.Cl (barrier 149 kJ/mol, reaction energy -52 kJ/mol)
- acetic acid → CC(=O)OC(O)(O)CS(=O)(=O)Cl (barrier 51 kJ/mol, reaction energy -6 kJ/mol)
- hydrogen cyanide → N=COC(=O)CS(=O)(=O)Cl (barrier 92 kJ/mol, reaction energy -9 kJ/mol)
- nitric acid → O=C(O)C=S(=O)(O)Cl.O=[N+]([O-])O (barrier 123 kJ/mol, reaction energy 155 kJ/mol)
- phosphaethene → CPOS(=O)(Cl)=CC(=O)O (barrier 131 kJ/mol, reaction energy -11 kJ/mol)
- formonitrile oxide → C#N.O=C(O)C(O)S(=O)(=O)Cl (barrier 280 kJ/mol, reaction energy -202 kJ/mol)
- methanethiol → CSC(=O)CS(=O)(=O)Cl.O (barrier 177 kJ/mol, reaction energy -2 kJ/mol)
- hydrogen fluoride → O=C(O)CS(=O)(O)(F)Cl (barrier 152 kJ/mol, reaction energy 126 kJ/mol)
- nitrone → C=[N+](C)OS(=O)(=O)/C=C(\[O-])O.Cl (barrier 116 kJ/mol, reaction energy 64 kJ/mol)
- vinyl alcohol → O=CCS(=O)(O)(Cl)CC(=O)O (barrier 175 kJ/mol, reaction energy 132 kJ/mol)
- 1,3-butadiene → C=CC(C)OS(=O)(Cl)=CC(=O)O (barrier 177 kJ/mol, reaction energy 77 kJ/mol)
- boron trifluoride → O=S(=O)(Cl)CC(O)(F)OB(F)F (barrier 90 kJ/mol, reaction energy 22 kJ/mol)
- hydrazoic acid → N#N.O=S(=O)(Cl)CC1(O)NO1 (barrier 169 kJ/mol, reaction energy -35 kJ/mol)